Computed reactions, easiest found (gas phase, no zero-point energy; products apart; machine-learned potential)

Reactions of C=C1C(=N)C(=C=O)C1CO
* C=C1C(=N)C2=C(O)OCC12, ΔE 24 ± 3 kJ/mol   activation energy 226 ± 3 kJ/mol
* C=C1[C]NC(=C=O)C1CO, ΔE 100 ± 3 kJ/mol   activation energy 286 ± 3 kJ/mol  ([1,2] shift of a group)
* C=CC(CO)C(=C=O)C#N, ΔE -62 ± 3 kJ/mol   activation energy 379 ± 3 kJ/mol


Reactions of CC(=O)OCCC(Br)C#N
* C=CC(Br)C#N.CC(=O)O, ΔE 69 ± 3 kJ/mol   activation energy 221 ± 3 kJ/mol  (loss of acetic acid)
* Br.CC(=O)OC/C=C/C#N, ΔE 68 ± 3 kJ/mol   activation energy 257 ± 9 kJ/mol  (loss of hydrogen bromide)
* CC1(O)N=C=C(Br)CCO1, ΔE 205 ± 3 kJ/mol   activation energy 270 ± 3 kJ/mol
* C=C(O)OCCC(Br)C#N, ΔE 111 ± 3 kJ/mol   activation energy 316 ± 3 kJ/mol  ([1,3] hydrogen shift)
* C=COC(C)=O.N=C=CBr, ΔE 220 ± 3 kJ/mol   activation energy 317 ± 3 kJ/mol
* CC(=O)OCC(C#N)CBr, ΔE -8 ± 3 kJ/mol   activation energy 340 ± 3 kJ/mol


Reactions of NC(=O)C(Br)CCO
* N[C@@]1(O)OCC[C@@H]1Br, ΔE 30 ± 2 kJ/mol   activation energy 172 ± 2 kJ/mol
* N[C@@]1(O)OCC[C@H]1Br, ΔE 27 ± 2 kJ/mol   activation energy 180 ± 2 kJ/mol
* N=C(O)C(Br)CCO, ΔE 52 ± 2 kJ/mol   activation energy 196 ± 2 kJ/mol  ([1,3] hydrogen shift)
* N.O=C1OCCC1Br, ΔE 36 ± 2 kJ/mol   activation energy 206 ± 2 kJ/mol  (loss of ammonia)
* N/C(O)=C(\Br)CCO, ΔE 79 ± 2 kJ/mol   activation energy 277 ± 2 kJ/mol  ([1,3] hydrogen shift)
* C=CC(Br)C(N)=O.O, ΔE 60 ± 2 kJ/mol   activation energy 288 ± 2 kJ/mol  (loss of water)
* N=C=O.OCCCBr, ΔE 67 ± 2 kJ/mol   activation energy 366 ± 2 kJ/mol  (loss of isocyanic acid)
* C=O.CC(Br)C(N)=O, ΔE 79 ± 2 kJ/mol   activation energy 402 ± 2 kJ/mol  (loss of formaldehyde)